Lowest calculated barriers found (gas phase, no zero-point energy; products apart, ions in contact; closed-shell steps only)

CN1CC(S)CN1CN

| product | barrier (eV) | reaction energy (eV) | kind |
|---|---|---|---|
| C=[NH2+].CN1CC(S)C[N-]1 | 2.50 ± 0.09 | 2.41 ± 0.09 | dissociation |
| C=N.CN1CC(S)CN1 | 2.67 ± 0.03 | 0.94 ± 0.03 |  |
| CN(CN)N(C)CC=S | 3.28 ± 0.03 | 0.79 ± 0.03 |  |
| CN1CC=CN1CN.S | 3.44 ± 0.09 | 0.71 ± 0.03 | loss of hydrogen sulfide |

NC1CN(O)C=N1

| product | barrier (eV) | reaction energy (eV) | kind |
|---|---|---|---|
| NC1=NC=NC1.O | 2.29 ± 0.02 | -1.62 ± 0.02 | loss of water |
| N=CCN(O)C=N | 2.70 ± 0.02 | 0.42 ± 0.02 |  |
| NC/C=N\C=N\O | 2.95 ± 0.02 | 0.58 ± 0.02 |  |
| N[C@H]1CN2O[C@@H]2N1 | 3.12 ± 0.02 | 0.44 ± 0.02 |  |
| C/C(N)=N\C=N\O | 3.68 ± 0.02 | -0.28 ± 0.02 |  |
| CC(N)/N=C\N=O | 4.74 ± 0.02 | 1.12 ± 0.09 |  |

CN1CO/C1=C(\N)O

| product | barrier (eV) | reaction energy (eV) | kind |
|---|---|---|---|
| C=[N+](C)/C([O-])=C(/N)O | 1.28 ± 0.03 | -0.17 ± 0.02 | ring opening |
| CN1CO/C1=C(\[NH3+])[O-] | 1.81 ± 0.02 | 1.10 ± 0.02 | [1,3] hydrogen shift |
| C=O.CN=C=C(N)O | 2.14 ± 0.02 | 0.83 ± 0.03 | retro-[2+2] cycloaddition |